Computed reactions and their energies (electronic energies, gas phase; products apart; machine-learned potential, ±3 kJ/mol)

**CO[C@H]1[C@H]2CON[C@@]12F**

| product | reaction energy (kJ/mol) |
|---|---|
| CO[C@H](C(=N)F)[C@H]1CO1 | -153 |
| COC1(F)C=CCON1 | -100 |
| CO[C@@H]1C2=NOC[C@@H]21.F | 143 |
| COC1CCON=C1F | -101 |
| COC1C2=C1NOC2.F | 218 |